Calculated reactions, lowest barriers found (electronic energies, gas phase; products apart; machine-learned potential, ±2 kcal/mol)

{
 "reactant": "CCC/C(N=S)=N\\COC",
 "reactions_kcal_mol": [
  {
   "product": "CCCC12N=S1N2COC",
   "barrier": 16.0,
   "reaction_energy": -12.4
  },
  {
   "product": "C=CC.COCN=C=NS",
   "barrier": 41.8,
   "reaction_energy": 7.6,
   "type": "loss of propene"
  }
 ]
}